Computed reactions and their energies (gas phase, electronic energies; relative to separate molecules; from a machine-learned potential, ±2 kcal/mol)

reaction, reaction energy (kcal/mol)
CCC(=S)N=S.OC1=NSCC1>>CC/C(=N/S)S[S+]1CC=C(O)[N-]1  -7